Calculated reactions (electronic energies, gas phase; relative to separate molecules; from a machine-learned potential, ±3 kJ/mol)

reactant: C(=C1CCCC1=[S:2])=[CH2:1]
product: C(C1=C([SH:2])CCC1)#[CH:1]
bonds: broken C1–H3; formed S2–H3
reaction energy: 4 kJ/mol
barrier: 125 kJ/mol

reactant: S=C1C[CH2:4][CH2:3][C:2]1=C=[CH2:1]
product: S=C(C[CH:4]=[CH2:3])[C:2]#C[CH3:1]
bonds: broken C2–C3, C4–H5; formed C1–H5
reaction energy: 79 kJ/mol
barrier: 416 kJ/mol

---

reactant: O=C(Cl)[C:2]#[N:3].SC1(Cl)C[NH:1]C1
product: O=C(Cl)[C:2]([N:1]1CC(S)(Cl)C1)=[NH:3]
bonds: broken N1–H4; formed N1–C2, H4–N3
reaction energy: -102 kJ/mol
barrier: 156 kJ/mol

---

reactant: CCCC1CC=[C:1]=C([SH:2])C1
product: CCCC1CC=[CH:1]C(=[S:2])C1
bonds: broken S2–H3; formed C1–H3
reaction energy: -196 kJ/mol
barrier: 98 kJ/mol

reactant: C[CH2:1]CC1CC(S)=[C:3]=[CH:2]C1
product: C[C@@H:1]1C[C@H]2CC(S)=[CH:3][C@@H:2]1C2
bonds: broken C1–H4; formed C1–C2, C3–H4
reaction energy: -224 kJ/mol
barrier: 310 kJ/mol